[1,4] hydrogen shift: 12 computed examples (gas phase, no zero-point energy; closed-shell steps only; from a machine-learned potential)

reaction energy in kcal/mol
O=CNNCO>>O/C=[NH+]\[N-]CO  29 ± 1
C=C1CC(C)CPN1>>CC1=[NH+][P-]CC(C)C1  15 ± 1
[N-]=[N+]=NCC(=O)CC1CC1>>N=N/N=C/C(=O)CC1CC1  12 ± 1
C=[O+]CCc1ccccc1>>COC[CH+]c1ccccc1  -2 ± 1
C#CN(CC#CC=C)CCC>>C=[C-]/[N+](=C\C#CC=C)CCC  17 ± 1
CN(C)CC(=O)CC=[N+]=[N-]>>CN(C)CC(=O)/C=C/N=N  4 ± 1
CNN/C(C=[SH+])=P(/C)=C/[O-]>>C/[NH+]=N\C(=C/S)P(C)C[O-]  46 ± 2
C=NN(C)[SiH2]C>>C/N=[N+](\C)[SiH-]C  38 ± 1
CCNC(S)=C=O>>C/C=[NH+]\C(S)=C\[O-]  9 ± 1
[N-]=[N+]=NCC(=O)CC=O>>N=N/N=C\C(=O)CC=O  16 ± 1
C=CN(C)/C(=C/C)C(=C)N>>C=C/[N+](C)=C(\CC)C(=C)[NH-]  37 ± 1
CCCC(=O)CN=[N+]=[N-]>>CCCC(=O)/C=N\N=N  17 ± 1